Isomers by computed energy, kJ/mol (electronic energies, gas phase; best shapes found; machine-learned potential, ±3 kJ/mol)

isomer,energy
CC(=O)C1(C)CCSC1,0
CC1(CS)CCCC1=O,2
C=C(O)C1(C)CCSC1,50